[3,3] sigmatropic shift, calculated (electronic energies, gas phase; closed-shell steps only)

barrier, reaction energy in kJ/mol
S=C=C(Cl)C1CC=C=N1 → N#CC1CC=C(Cl)C1=S: 23 ± 9, -410 ± 9
C=NC(=O)CC(=C)Br → C=C(Br)CCN=C=O: 101 ± 2, -70 ± 2
C=CCNC(=C)C#N → C=CCCC(=N)C#N: 130 ± 2, -29 ± 2
CC(=O)OCC=C=N → C=CC(=N)OC(C)=O: 138 ± 2, -49 ± 2
C=C[C@H]1CO[C@H]1C=O → C1=C\OC/C=C/CO/1: 178 ± 1, 87 ± 1
CCC1(C(C)=O)CC=NO1 → CCC1=C(C)OC(N=O)C1: 254 ± 9, 110 ± 3